[1,2] hydrogen shift, calculated (electronic energies, gas phase; closed-shell steps only)

barrier, reaction energy in eV
C/[O+]=C/CF | COC[CH+]F | 1.43 ± 0.02 | 1.38 ± 0.02
C=C(C)C(N)C#CF | C=C(C)/C(N)=C/[C]F | 2.26 ± 0.02 | -0.08 ± 0.02
CC(C)N(C)C#CO | CC(C)[N+](C)=C=C[O-] | 2.31 ± 0.02 | -0.41 ± 0.03
O=NC1CN=CN(O)C1 | O=NC1CN=C[NH+]([O-])C1 | 2.34 ± 0.03 | 1.15 ± 0.03
OC#CNO | [O-]C=C=[NH+]O | 2.41 ± 0.02 | -0.55 ± 0.02
OC#CNO | O[C]/C=N\O | 2.65 ± 0.02 | 0.23 ± 0.02
N#CC1=C(Br)CO1 | N#C[C-]1[O+]=CC1Br | 2.69 ± 0.02 | 1.85 ± 0.09
CCC1(S)C(=O)NC=C1F | CC[C@]1(S)C(=O)N[C][C@@H]1F | 2.74 ± 0.03 | 1.61 ± 0.03
C=CC(C)/N=C/CC=O | C=C[C-](C)/[NH+]=C/CC=O | 2.99 ± 0.03 | 0.93 ± 0.03
N=C(F)C1C=NCO1 | N=C(F)C1[CH-][NH+]=CO1 | 3.21 ± 0.03 | 1.81 ± 0.02
C[C@]12CN=C[C@H](CO1)O2 | C[C@]12CN[C][C@H](CO1)O2 | 3.39 ± 0.03 | 1.37 ± 0.03
BC[C@H]1C=N[C@H](OC)CC1 | BC[C@H]1[C]N[C@H](OC)CC1 | 3.51 ± 0.03 | 1.59 ± 0.03